Isomers, calculated energies in kcal/mol (gas phase, electronic energies; best shapes found; ±0.7 kcal/mol)

CC(CC=O)(C[SiH2]F)NN  0.0
C[C@@]1(NN)C[SiH2]O[C@H](F)C1  2.6
CC(C)(C[SiH3])NNC(=O)F  20.6
CC(C[SiH3])(CC(=O)F)NN  27.6
C[C@@]1(C[SiH3])C[C@@](O)(F)NN1  27.8

---

O/N=C1/CC(CF)CO1  0.0
ONC1=CC(CF)CO1  15.0
OCC(C=C=NO)CF  32.2

---

CN=C=CB(C)N  0.0
CNC#CB(C)N  11.5
CN=C=C=[B-](C)[NH3+]  48.3
C[NH+]=C=C[B-](C)=N  62.1

---

C/C=C(\C#N)C(C)=S  0.0
CC(C)C(=C=S)C#N  7.8
C[C@@H]1C[C@]1(C#N)C=S  13.7
CC(C)SC#CC#N  20.8
CC1C[SH+][C-]=C1C#N  54.2

---

CCC(C)(C(=O)Br)C(F)(F)S  0.0
CCC(C)(S)C(F)(F)C(=O)Br  3.2
CC(C=O)(CCBr)C(F)(F)S  7.4
CC[C@@]1(C)C(F)(F)S[C@@]1(O)Br  8.0

---

CSC1=C(C)OC(C)(S)CS1  0.0
CSC(SCC(C)=S)C(C)=O  4.7
CSC(S/C=C(\C)S)C(C)=O  6.9
CS/C(S/C=C(/C)S)=C(\C)O  8.7
CS/C(SCC(C)=S)=C(\C)O  9.0
CSC(SC)=C(C)OC(C)=S  11.2